Computed reactions and their energies (gas phase, no zero-point energy; products apart; machine-learned potential, ±0.7 kcal/mol)

C[Si@@H](O)[C@@]12C[C@@H]1[C@@H]2C(=O)Cl
- C=C/C(=C\C(=O)Cl)[SiH](C)O: reaction energy -21 kcal/mol
- C[Si@@H](O)C1=C[C@@H]1/C=C(\O)Cl: reaction energy 23 kcal/mol
- C[SiH](O)C1(/C=C(\O)Cl)C=C1: reaction energy 33 kcal/mol
- C[Si@@H](O)[C@@]12C[C@@H]1/C2=C(/O)Cl: reaction energy 27 kcal/mol  ([1,3] hydrogen shift)


NC[C@@H]1COC(=O)[C@H]1C(N)=O
- NC(=O)[C@@H]1C(=O)NC[C@@H]1CO: reaction energy -4 kcal/mol
- N=C(O)[C@@H]1C(=O)OC[C@H]1CN: reaction energy 16 kcal/mol  ([1,3] hydrogen shift)
- N=C=O.NCC1C=C(O)OC1: reaction energy 45 kcal/mol  (loss of isocyanic acid)
- NC[C@@H]1CO[C@@]2(O)NC(=O)[C@@H]12: reaction energy 26 kcal/mol
- NCC1COC(=O)/C1=C(\N)O: reaction energy 15 kcal/mol  ([1,3] hydrogen shift)
- C=C(CN)C(C(N)=O)C(=O)O: reaction energy 11 kcal/mol
- N=C=O.NCC1COC(=O)C1: reaction energy 20 kcal/mol  (loss of isocyanic acid)


C=C[C@@H]1COC(=O)[C@@H]1C#CC
- CC1=C=CC(=O)OC/C=C/C1: reaction energy 18 kcal/mol  ([3,3] sigmatropic shift)
- C=CC(=C)C(C#CC)C(=O)O: reaction energy 5 kcal/mol
- C=C[C@@H]1CO[C@@H]2OC(C)=C=C21: reaction energy 56 kcal/mol


CC(P)([BH2-]C1=NNS1)C=[NH2+]
- C[C@@]1(P)[C@H](N)[BH2-]C2=[S+]NN21: reaction energy 0 kcal/mol